[R]CN=C=O with ozone (addition): computed barriers for 7 substituents R (gas phase, electronic energies; relative to separate molecules; lowest routes found; machine-learned potential)

R = aminomethyl: NCCN=C=O.O=[O+][O-] → NCC(N=C=O)OOO

| R | barrier (kJ/mol) | reaction energy (kJ/mol) |
|---|---|---|
| ethyl | 86 ± 9 | -207 ± 3 |
| aminomethyl | 96 ± 9 | -205 ± 3 |
| oxiranyl | 96 ± 9 | -194 ± 3 |
| H | 98 ± 9 | -195 ± 2 |
| cyano | 101 ± 9 | -176 ± 3 |
| propargyl | 104 ± 9 | -198 ± 3 |
| trifluoromethyl | 108 ± 12 | -179 ± 10 |